Addition: 6 computed examples (electronic energies, gas phase; relative to separate molecules; closed-shell steps only; ±0.8 kcal/mol)

(barrier; kcal/mol)
- C=C1NC1(N)S.CC1=NOCO1 → C[C@H]1OCON1CC1=N[C@]1(N)S: 47.0
- C=CN(O)C=C.OC1C=CSN1 → C=CN(O)CCOC1C=CSN1: 65.8
- CC(=O)SO.S=C1CCOO1 → CC(=O)SOC1(S)CCOO1: 33.9
- CC(=O)C1C=C1.C[SiH2]C(F)=S → C[SiH2][C@H](F)S[C@H]1C=C1C(C)=O: 20.1
- CC1ON[SiH2]1.S=C1C=NPC1 → C[C@H]1ON([C@@H]2NPCC2=S)[SiH2]1: 30.7
- CC(=O)N1CS1.CNC(S)CCl → CN([C@H](S)CCl)[C@@](C)(O)N1CS1: 46.8